Calculated reactions (gas phase, electronic energies; relative to separate molecules; machine-learned potential, ±0.7 kcal/mol)

Reactions of C=NC(C)(CC)SC(=C)C

| product | barrier (kcal/mol) | kind |
|---|---|---|
| CC/C(C)=N/CCC(C)=S | 24.6 | [3,3] sigmatropic shift |
| CC/C(C)=N\CCC(C)=S | 24.7 | [3,3] sigmatropic shift |
| C=NC(=C)CC.CC(C)=S | 44.4 |  |
| C=C(C)SC(=C)CC.C=N | 71.0 |  |
| C=C(C)S/C(C)=C/C.C=N | 72.8 |  |
| C=C=S.CC/N=C(\C)CC | 90.2 |  |
| C=C(C)SC1(C)CCCN1 | 95.2 |  |

Reactions of CN(F)C(=O)F.N=C1OC1O

| product | barrier (kcal/mol) | kind |
|---|---|---|
| CN(F)[C@](O)(F)O[C@@H]1OC1=N | 40.7 | addition |